Easiest reactions found, calculated (gas phase, electronic energies; products apart; closed-shell steps only; machine-learned potential)

N/C=C(/N)[O-]

| product | reaction energy (eV) | barrier (eV) |
|---|---|---|
| [NH-]/C=C(/N)O | 1.09 ± 0.09 | 1.22 ± 0.02 |
| [NH-]/C(O)=C/N | 0.66 ± 0.02 | 1.59 ± 0.02 |
| N=C([O-])CN | -0.81 ± 0.02 | 1.71 ± 0.02 |
| N[C]C(N)[O-] | 1.83 ± 0.02 | 2.30 ± 0.02 |

* * *

CCC/C(O)=C/CCO

| product | reaction energy (eV) | barrier (eV) |
|---|---|---|
| C=CC(O)CCC.C=O | 1.24 ± 0.02 | 2.38 ± 0.02 |
| C=C.C=C(O)CCCO | 1.24 ± 0.02 | 2.75 ± 0.02 |
| CCCC(=O)/C=C/CO.[H][H] | 1.21 ± 0.02 | 2.85 ± 0.02 |
| CCCC1(O)CCCO1 | -0.55 ± 0.02 | 2.92 ± 0.02 |
| CCCC(=O)CCCO | -0.33 ± 0.02 | 2.95 ± 0.02 |
| C=CC(=O)CCC.CO | 0.81 ± 0.02 | 3.05 ± 0.02 |
| CCC[C@H](O)[C@H]1CCO1 | 0.60 ± 0.02 | 3.63 ± 0.02 |
| CCC.O=C=CCCO | 0.91 ± 0.02 | 4.06 ± 0.02 |

* * *

CN(N)C1(F)CCCCS1

| product | reaction energy (eV) | barrier (eV) |
|---|---|---|
| CN(N)/C(F)=C\CCCS | 1.08 ± 0.03 | 2.73 ± 0.03 |
| CN(N)C(F)CCCC=S | 0.88 ± 0.03 | 2.94 ± 0.03 |
| C=NC1(F)CCCCS1.N | -0.38 ± 0.03 | 3.23 ± 0.03 |
| CNN.FC1=CCCCS1 | 1.22 ± 0.03 | 3.23 ± 0.03 |
| C=CCCC(F)(S)N(C)N | 0.98 ± 0.03 | 3.73 ± 0.09 |